Partners for COC(=O)/C=C/[SiH3]: lowest computed barriers found (electronic energies, gas phase; relative to separate molecules; machine-learned potential, ±0.03 eV)

| partner | products | barrier (eV) | reaction energy (eV) |
|---|---|---|---|
| hydroxyborane | COC(=O)C(BO)C[SiH3] | 0.67 | -1.49 |
| 2-methoxybutadiene | COC(=O)[C@@H]1CC(OC)=CC[C@H]1[SiH3] | 0.81 | -1.79 |
| dimethylborane | COC(=O)CC([SiH3])B(C)C | 0.16 | -1.66 |
| N,N-dimethylvinylamine | COC1=C[C@@H]([SiH3])[C@@H](N(C)C)CO1 | 1.83 | -0.10 |
| phosphaethene | COC1=CC([SiH3])CPO1 | 0.79 | -1.10 |
| vinyl alcohol | COC(=O)CC([SiH3])CC=O | 1.08 | -1.28 |